C=CCOC(C)=O with 6 partners: lowest calculated barriers found (gas phase, electronic energies; reactants and products apart)

- vinyl alcohol → CC(=O)OCCCCC=O (barrier 115 ± 2 kJ/mol, reaction energy -138 ± 2 kJ/mol)
- formic acid → CC(=O)OCC(C)OC=O (barrier 145 ± 2 kJ/mol, reaction energy -79 ± 2 kJ/mol)
- hydrazine → C=CCO.CC(=O)NN (barrier 146 ± 3 kJ/mol, reaction energy -14 ± 3 kJ/mol)
- N,N-dimethylvinylamine → CC(=O)O/C=C\CC(C)N(C)C (barrier 155 ± 4 kJ/mol, reaction energy -88 ± 4 kJ/mol)
- silane → C=CCOC(C)O[SiH3] (barrier 165 ± 2 kJ/mol, reaction energy -97 ± 2 kJ/mol)
- aniline → C=CCO.CC(=O)Nc1ccccc1 (barrier 194 ± 4 kJ/mol, reaction energy 9 ± 4 kJ/mol)